Computed reactions, easiest found (gas phase, no zero-point energy; relative to separate molecules; products apart, ions in contact; closed-shell steps only; machine-learned potential)

Reactions of C=C1OCNCC1=O
→ C=NCC(=O)C(C)=O: activation energy 46.4 ± 0.6 kcal/mol; reaction energy 1.6 ± 0.6 kcal/mol
→ C=NCC(=O)C(=C)O: activation energy 47.4 ± 0.6 kcal/mol; reaction energy 6.1 ± 0.6 kcal/mol
→ C=C1OCN2CC12O: activation energy 68.2 ± 0.6 kcal/mol; reaction energy 18.7 ± 0.6 kcal/mol
→ C=C1OCNC=C1O: activation energy 69.0 ± 0.6 kcal/mol; reaction energy 5.1 ± 0.6 kcal/mol
→ C=C(O)C(=C)OC=N: activation energy 81.2 ± 0.6 kcal/mol; reaction energy 10.0 ± 0.6 kcal/mol
→ C=NCOC(=C)C=O: activation energy 92.8 ± 2.1 kcal/mol; reaction energy 19.6 ± 0.6 kcal/mol

Reactions of C=N[Si@@H]1C2=NC[C@@H]21
→ C=C[SiH](C#N)N=C: activation energy 5.1 ± 0.5 kcal/mol; reaction energy -84.8 ± 0.5 kcal/mol
→ C=NC1=C[SiH]1N=C: activation energy 26.9 ± 0.5 kcal/mol; reaction energy -34.6 ± 0.5 kcal/mol

Reactions of CC#CC=C=N.CCC1(Cl)C=N1
→ CC#C/C=C(/[NH-])[N+]1=CC1(Cl)CC: activation energy 26.7 ± 0.9 kcal/mol; reaction energy 14.4 ± 2.2 kcal/mol

Reactions of O=C(Br)OCO
→ C=O.O=C(O)Br: activation energy 24.0 ± 0.4 kcal/mol; reaction energy 17.1 ± 0.4 kcal/mol

Reactions of C[C@@H]1CO[C@]1(C)Br
→ Br.C=C1OCC1C: activation energy 31.8 ± 0.6 kcal/mol; reaction energy 22.9 ± 0.5 kcal/mol
→ CC(=O)C(C)CBr: activation energy 56.1 ± 0.5 kcal/mol; reaction energy -19.2 ± 0.5 kcal/mol
→ C=CC.CC(=O)Br: activation energy 62.4 ± 0.5 kcal/mol; reaction energy 0.7 ± 0.5 kcal/mol
→ C/C=C(/C)Br.C=O: activation energy 65.9 ± 2.1 kcal/mol; reaction energy 15.6 ± 0.5 kcal/mol
→ CC1=C(C)[OH+]C1.[Br-]: activation energy 89.5 ± 0.5 kcal/mol; reaction energy 60.3 ± 0.6 kcal/mol

Reactions of C=CN(C)C=O.O[SiH2]P
→ C=CN(C)CO[SiH](O)P: activation energy 28.0 ± 0.6 kcal/mol; reaction energy -31.6 ± 0.6 kcal/mol
→ C=CN(C)C(O)O[SiH2]P: activation energy 30.2 ± 0.6 kcal/mol; reaction energy 5.3 ± 0.6 kcal/mol
→ C=CNC.O=CO[SiH2]P: activation energy 39.3 ± 0.6 kcal/mol; reaction energy 7.5 ± 0.6 kcal/mol
→ C=CN(C)COP[SiH2]O: activation energy 65.8 ± 0.6 kcal/mol; reaction energy -2.0 ± 0.6 kcal/mol

Reactions of C=N[C@@H]1N[C@@H]2CC(=C)[C@H]12
→ C1=C2CC/N=C\NC1C2: activation energy 25.8 ± 0.6 kcal/mol; reaction energy -5.8 ± 0.6 kcal/mol
→ C1=C2CC/N=C/NC1C2: activation energy 32.7 ± 0.6 kcal/mol; reaction energy 9.2 ± 0.6 kcal/mol
→ C=N[C@H](N)[C@@H]1C=CC1=C: activation energy 60.9 ± 0.6 kcal/mol; reaction energy -6.6 ± 0.6 kcal/mol
→ C#CC[C@@H]1C[C@H](N=C)N1: activation energy 84.4 ± 2.1 kcal/mol; reaction energy 4.4 ± 0.6 kcal/mol

Reactions of C=C1CC1=C.C=C1N2OC12C
→ C[C@@]12ON1[C@]21CCC2=C(C2)C1: activation energy 24.2 ± 0.9 kcal/mol; reaction energy -37.2 ± 0.8 kcal/mol

Reactions of COCCCBr.O=C1ON2CC12
→ O=C(COCCCBr)C1CN1O: activation energy 73.4 ± 0.9 kcal/mol; reaction energy -12.5 ± 0.8 kcal/mol

Reactions of CCC1(C)COC1(C)C
→ C=O.CCC(C)=C(C)C: activation energy 59.4 ± 0.4 kcal/mol; reaction energy 15.1 ± 0.4 kcal/mol
→ C=C(C)C(C)(CC)CO: activation energy 62.5 ± 0.4 kcal/mol; reaction energy -2.9 ± 0.4 kcal/mol
→ C=C(C)CC.CC(C)=O: activation energy 66.7 ± 0.4 kcal/mol; reaction energy 0.6 ± 0.4 kcal/mol
→ C.C=C1OCC1(C)CC: activation energy 91.6 ± 2.0 kcal/mol; reaction energy 19.4 ± 0.4 kcal/mol
→ C=C(CC)C(C)(C)OC: activation energy 102.9 ± 0.4 kcal/mol; reaction energy 4.1 ± 0.4 kcal/mol

Reactions of C=C(N)OS.CNCC(C)=O
→ CNCC(C)(O)CC(=N)OS: activation energy 15.6 ± 0.8 kcal/mol; reaction energy -26.1 ± 0.8 kcal/mol
→ C.C=C(N)OSC(=O)CNC: activation energy 66.8 ± 0.8 kcal/mol; reaction energy -10.5 ± 0.8 kcal/mol

Reactions of C=C[C@@H](O)S[C@@](C)([SiH2]O)SC
→ C=C[C@H]1O[Si@@H](O)[C@@](C)(SC)S1.[H][H]: activation energy 40.3 ± 0.8 kcal/mol; reaction energy -18.1 ± 0.8 kcal/mol
→ C=C[C@@H](O)S[Si@H](O)[C@H](C)SC: activation energy 44.6 ± 0.8 kcal/mol; reaction energy -26.2 ± 0.8 kcal/mol
→ C=C[C@@H](O)S[C@H](C)[Si@H](O)SC: activation energy 52.5 ± 0.8 kcal/mol; reaction energy -25.4 ± 0.8 kcal/mol
→ CS[C@@]1(C)S[C@H](O)[C@@H](C)[Si@@H]1O: activation energy 56.7 ± 0.8 kcal/mol; reaction energy -30.4 ± 0.8 kcal/mol
→ C=CC(O)SC(=C)[SiH2]O.CS: activation energy 59.4 ± 0.8 kcal/mol; reaction energy 22.1 ± 0.8 kcal/mol
→ CS[C@]1(C)[SiH2]OCC[C@@H](O)S1: activation energy 65.3 ± 0.8 kcal/mol; reaction energy -9.1 ± 0.8 kcal/mol
→ CS[C@](C)([SiH2]O)S[C@@H]1O[C@@H]1C: activation energy 69.7 ± 0.8 kcal/mol; reaction energy 6.1 ± 0.8 kcal/mol
→ C=C.CSC(C)([SiH2]O)SC=O: activation energy 88.6 ± 0.8 kcal/mol; reaction energy 8.4 ± 0.8 kcal/mol